Lowest calculated barriers found (gas phase, electronic energies; reactants and products apart; closed-shell steps only)

From N[C@H]1CC(O)(O)[C@H](F)CO1

| product | barrier (kcal/mol) | reaction energy (kcal/mol) | kind |
|---|---|---|---|
| N[C@H]1CC(=O)[C@H](F)CO1.O | 51 ± 1 | +14 ± 1 | loss of water |
| N=CCC(O)(O)C(F)CO | 61 ± 1 | +17 ± 1 |  |
| F.NC1CC(O)(O)C=CO1 | 73 ± 1 | +11 ± 1 | loss of hydrogen fluoride |
| N[C@H]1C=C(O)[C@H](F)CO1.O | 77 ± 1 | +23 ± 1 | loss of water |
| NC(CC(=O)O)OCCF | 87 ± 1 | 0 ± 1 |  |

From C=C(OC)C(N)S

| product | barrier (kcal/mol) | reaction energy (kcal/mol) | kind |
|---|---|---|---|
| C=C(OC)C([NH3+])[S-] | 34 ± 1 | +20 ± 1 | [1,3] hydrogen shift |
| CO[C@]1(C)S[C@H]1N | 43 ± 1 | -4 ± 1 |  |
| C=C(C=N)OC.S | 44 ± 1 | +17 ± 1 | loss of hydrogen sulfide |
| C=C=C(N)S.CO | 84 ± 1 | +33 ± 1 | loss of methanol |

From C=C=C=CC(C)(Cl)C=N

| product | barrier (kcal/mol) | reaction energy (kcal/mol) | kind |
|---|---|---|---|
| C[C@@]1(Cl)[C@H]2C#CCN[C@H]21 | 43 ± 1 | +29 ± 1 |  |
| C=C=C=CC(=C)C=N.Cl | 48 ± 1 | +14 ± 1 | loss of hydrogen chloride |
| C#CC=C.CC(Cl)=C=N | 68 ± 1 | +28 ± 1 |  |
| CC#C[C@H]1C[C@]1(Cl)C=N | 77 ± 1 | -3 ± 1 |  |

From BrOC1C=NC1.CC(C#N)NS

| product | barrier (kcal/mol) | reaction energy (kcal/mol) | kind |
|---|---|---|---|
| CC(=C=N[C@H]1NC[C@@H]1OBr)NS | 35 ± 1 | +8 ± 1 | addition |

From C=NC(C)(O)NN(C)CN

| product | barrier (kcal/mol) | reaction energy (kcal/mol) | kind |
|---|---|---|---|
| C=N/C(C)=N/N(C)CN.O | 49 ± 1 | +9 ± 1 | loss of water |
| C/C(O)=N/N(C)CN.C=N | 53 ± 1 | +6 ± 1 |  |
| C/C(O)=N\N(C)CN.C=N | 58 ± 1 | +12 ± 1 |  |
| C=NC(C)(O)[NH2+]N([CH2-])CN | 70 ± 1 | +69 ± 1 | [1,3] hydrogen shift |
| C=N.C=NC(C)(O)NNC | 81 ± 1 | +25 ± 1 |  |

From C=C(OC)C(O)(Br)ON

| product | barrier (kcal/mol) | reaction energy (kcal/mol) | kind |
|---|---|---|---|
| Br.C=C(OC)C(=O)ON | 19 ± 1 | -4 ± 1 | loss of hydrogen bromide |
| C=C(OC)C(=O)Br.NO | 45 ± 1 | +6 ± 1 |  |

From CCN1CCC1(C)NC

| product | barrier (kcal/mol) | reaction energy (kcal/mol) | kind |
|---|---|---|---|
| CCNCC/C(C)=N/C | 47 ± 1 | -8 ± 1 |  |
| C=C(C)NC.C=NCC | 62 ± 2 | +13 ± 1 | retro-[2+2] cycloaddition |
| C=C.CC/N=C(\C)NC | 69 ± 2 | +6 ± 1 | retro-[2+2] cycloaddition |
| CCN1CC=C1C.CN | 75 ± 1 | +26 ± 1 | loss of methylamine |
| CCN(CC)/C(C)=N\C | 87 ± 1 | -7 ± 1 |  |

From OCOC#CC(=S)Cl

| product | barrier (kcal/mol) | reaction energy (kcal/mol) | kind |
|---|---|---|---|
| C=O.O=C=CC(=S)Cl | 22 ± 1 | -20 ± 1 | loss of formaldehyde |
| OCOC(Cl)=C=C=S | 34 ± 1 | -9 ± 1 | [1,3] shift of a group |
| O=C=C=C(Cl)SCO | 37 ± 1 | -19 ± 1 | [1,5] shift of a group |
| O=C=C(CO)C(=S)Cl | 38 ± 1 | -42 ± 1 | [1,3] shift of a group |
| OCOC1=C=C(Cl)S1 | 48 ± 1 | +41 ± 1 | ring closure (ring of 4) |
| OC1OC1=C=C(S)Cl | 63 ± 1 | +11 ± 1 |  |

From C=CC1=CN1.ClC1=CCSS1

| product | barrier (kcal/mol) | reaction energy (kcal/mol) | kind |
|---|---|---|---|
| C=CC1=N[C@H]1[C@@H]1CSS[C@H]1Cl | 9 ± 1 | -60 ± 1 | addition |
| C=CC1=N[C@H]1[C@]1(Cl)CCSS1 | 12 ± 1 | -59 ± 1 | addition |
| C=C[C@]1([C@]2(Cl)CCSS2)C=N1 | 19 ± 1 | -55 ± 1 | addition |

From C=C[C@H]1N=NCC[C@@H]1N

| product | barrier (kcal/mol) | reaction energy (kcal/mol) | kind |
|---|---|---|---|
| C=C/C=N/N=C.C=CN | 67 ± 2 | +24 ± 1 | retro-[4+2] cycloaddition |
| C=C=CC(N)CCN=N | 68 ± 1 | +25 ± 1 |  |
| C#C.NC1C=NNCC1 | 73 ± 1 | +32 ± 1 | loss of acetylene |
| C1C[C@@H]2NCC[C@H]2N=N1 | 75 ± 1 | -7 ± 1 |  |
| C=CC/N=N\CCC=N | 93 ± 1 | +19 ± 1 |  |
| C=CC(C=N)/N=N\CC | 104 ± 1 | +18 ± 1 |  |

From CCC(C)(S)CCl

| product | barrier (kcal/mol) | reaction energy (kcal/mol) | kind |
|---|---|---|---|
| CCC(=S)CC.Cl | 65 ± 1 | +15 ± 1 | loss of hydrogen chloride |
| C=C(CC)CCl.S | 70 ± 1 | +22 ± 1 | loss of hydrogen sulfide |
| CC.CC(=S)CCl | 81 ± 1 | +21 ± 1 | loss of ethane |
| CCC(C)=S.CCl | 82 ± 1 | +20 ± 1 | loss of chloromethane |
| C[C@@H](CCl)[C@H](C)S | 88 ± 1 | 0 ± 1 |  |

From C=CSC1NO1.FC1(Br)NO1

| product | barrier (kcal/mol) | reaction energy (kcal/mol) | kind |
|---|---|---|---|
| [O-]C(F)(Br)[NH+]1CC1SC1NO1 | 8 ± 1 | -45 ± 1 |  |